Computed reactions, easiest found (electronic energies, gas phase; reactants and products apart; closed-shell steps only)

Reactions of C=NC(C)(S)/C=C(/N)O
  C=[NH+]C(C)([S-])/C=C(/N)O   barrier 30.4 ± 0.6 kcal/mol, energy change 13.8 ± 0.6 kcal/mol
  C[C@@]1(S)NC[C@H]1C(N)=O   barrier 35.2 ± 0.7 kcal/mol, energy change -15.4 ± 0.6 kcal/mol
  CN1[C@@H](C(N)=O)[C@@]1(C)S   barrier 40.2 ± 0.6 kcal/mol, energy change -5.9 ± 0.6 kcal/mol
  C#N.C/C(S)=C\C(N)O   barrier 57.4 ± 0.7 kcal/mol, energy change 13.1 ± 0.6 kcal/mol
  C.C=N/C(S)=C\C(N)=O   barrier 65.7 ± 0.6 kcal/mol, energy change -1.1 ± 0.6 kcal/mol
  C=NC(C)(S)/C=C(/[NH-])[OH2+]   barrier 66.4 ± 0.6 kcal/mol, energy change 60.9 ± 0.6 kcal/mol
  C.C=N/C(S)=C/C(N)=O   barrier 66.9 ± 0.6 kcal/mol, energy change -3.7 ± 0.6 kcal/mol

---

Reactions of CCC(=O)OC(C)P
  CC=P.CCC(=O)O   barrier 39.8 ± 0.6 kcal/mol, energy change 12.5 ± 0.6 kcal/mol
  C=CP.CCC(=O)O   barrier 53.0 ± 0.6 kcal/mol, energy change 15.2 ± 0.6 kcal/mol
  CC=O.CCC(=O)P   barrier 56.1 ± 0.6 kcal/mol, energy change 25.7 ± 0.6 kcal/mol
  CC[C@@]1(O)O[C@@H](C)P1   barrier 62.3 ± 0.6 kcal/mol, energy change 20.3 ± 0.6 kcal/mol
  CC[C@@H]1OP[C@H](C)O1   barrier 74.5 ± 0.6 kcal/mol, energy change -1.2 ± 0.6 kcal/mol
  CC(O)P.CC=C=O   barrier 80.7 ± 0.6 kcal/mol, energy change 41.2 ± 0.6 kcal/mol
  CC[C@@H]1OP[C@@H](C)O1   barrier 81.9 ± 0.6 kcal/mol, energy change -0.9 ± 0.6 kcal/mol
  C.CCC(=O)OC=P   barrier 90.3 ± 2.1 kcal/mol, energy change 20.4 ± 0.6 kcal/mol

---

Reactions of C#CC1=CC(C#N)O1
  C#CC(=O)/C=C/C#N   barrier 25.3 ± 0.6 kcal/mol, energy change -28.8 ± 0.6 kcal/mol
  N#CC=C=C1C=CO1   barrier 83.7 ± 0.7 kcal/mol, energy change 1.5 ± 0.6 kcal/mol
  C=C=C1C=C(C#N)O1   barrier 85.6 ± 0.7 kcal/mol, energy change 0.9 ± 0.6 kcal/mol

---

Reactions of BrN=C1CC1.C1=NOCON1
  BrNC1(N2C=NOCO2)CC1   barrier 26.1 ± 0.8 kcal/mol, energy change -27.1 ± 0.8 kcal/mol
  BrN(C1=CC1)C1NOCON1   barrier 43.2 ± 0.8 kcal/mol, energy change 15.0 ± 0.8 kcal/mol

---

Reactions of CC1=NC(CO)OCN1
  C=O.CC(=N)/N=C/CO   barrier 42.4 ± 0.7 kcal/mol, energy change 32.8 ± 0.6 kcal/mol
  C[C@@]12NCO[C@@H](CO1)N2   barrier 46.5 ± 0.6 kcal/mol, energy change 4.1 ± 0.7 kcal/mol
  C=N/C(C)=N\C(O)CO   barrier 64.9 ± 0.6 kcal/mol, energy change 17.9 ± 0.6 kcal/mol
  C=C1NCOC(CO)N1   barrier 68.5 ± 0.6 kcal/mol, energy change 16.3 ± 0.6 kcal/mol
  CC1=NCOC(CO)N1   barrier 71.0 ± 0.6 kcal/mol, energy change -0.3 ± 0.6 kcal/mol
  C=O.CC1=NCOCN1   barrier 98.9 ± 0.7 kcal/mol, energy change 25.9 ± 0.6 kcal/mol
  C.OCC1N=C=NCO1   barrier 101.5 ± 0.6 kcal/mol, energy change 56.9 ± 0.6 kcal/mol

---

Reactions of NC(N)=CCF.O=C(F)SCP
  NC(N)(/C=C\F)C(O)(F)SCP   barrier 53.6 ± 0.9 kcal/mol, energy change 9.9 ± 0.8 kcal/mol

---

Reactions of C=CC(=O)C(O)N=S
  O=C=CCS/N=C\O   barrier 16.5 ± 2.1 kcal/mol, energy change -20.9 ± 2.1 kcal/mol
  C=C/C(=C/O)OS#N   barrier 23.1 ± 2.1 kcal/mol, energy change 9.0 ± 2.1 kcal/mol
  C=CC(=O)/C(O)=[NH+]/[S-]   barrier 33.0 ± 2.1 kcal/mol, energy change -28.4 ± 2.1 kcal/mol
  C=CC(=O)/C(O)=N\S   barrier 41.2 ± 2.1 kcal/mol, energy change -23.8 ± 2.1 kcal/mol

---

Reactions of C1=NCC2(C1)CC2
  CCC1=CC=NC1   barrier 75.0 ± 2.1 kcal/mol, energy change -15.0 ± 0.5 kcal/mol
  [C]1CC2(CC2)CN1   barrier 77.9 ± 0.5 kcal/mol, energy change 33.2 ± 0.5 kcal/mol